Lowest calculated barriers found (electronic energies, gas phase; products apart; from a machine-learned potential, ±2 kJ/mol)

product, barrier, reaction energy (kJ/mol)

# CS(=O)(=O)C[SiH2]CF
C=S(C)(=O)O[SiH2]CF	115	102
C[SiH](F)CS(C)(=O)=O	225	-263
CS(=O)(O)=C[SiH2]CF	248	148
C=S(=O)(O)C[SiH2]CF	272	202
C=[SiH]CS(C)(=O)=O.F	320	110